Easiest reactions found, calculated (electronic energies, gas phase; products apart)

Start: C#CN1NCOC1C
* C=C=NNCOC=C, barrier 39.6 ± 0.6 kcal/mol   ΔE 0.0 ± 0.6 kcal/mol
* C=C=NC(C)OC=N, barrier 52.3 ± 0.6 kcal/mol   ΔE -37.9 ± 0.6 kcal/mol
* C=[C-][N+]1=NCOC1C, barrier 57.4 ± 0.6 kcal/mol   ΔE 10.6 ± 0.6 kcal/mol
* C#CN(C=C)NCO, barrier 79.4 ± 0.6 kcal/mol   ΔE 11.1 ± 0.6 kcal/mol


Start: CCC1=C(C)C(F)C(C)(C)O1
* CCC1(F)OC(C)(C)C=C1C, barrier 47.9 ± 0.8 kcal/mol   ΔE -5.8 ± 0.8 kcal/mol
* CCC(=O)/C(C)=C(/F)C(C)C, barrier 71.0 ± 0.8 kcal/mol   ΔE 5.2 ± 0.8 kcal/mol
* C=C(C)[C@H](F)[C@@H](C)C(=O)CC, barrier 72.5 ± 0.8 kcal/mol   ΔE 7.3 ± 0.8 kcal/mol
* C=C(C)[C@H](F)[C@H](C)C(=O)CC, barrier 72.7 ± 0.8 kcal/mol   ΔE 8.8 ± 0.8 kcal/mol
* CCC(=O)C(C)C(F)=C(C)C, barrier 75.6 ± 0.8 kcal/mol   ΔE 5.8 ± 0.8 kcal/mol
* CC=C=C(C)C(F)C(C)(C)O, barrier 86.5 ± 0.8 kcal/mol   ΔE 29.6 ± 0.8 kcal/mol
* C.CCc1oc(C)c(F)c1C, barrier 120.5 ± 0.8 kcal/mol   ΔE 14.2 ± 0.8 kcal/mol
* CC/C(C)=C(\C)C(F)C(C)=O, barrier 124.4 ± 2.2 kcal/mol   ΔE 10.5 ± 0.8 kcal/mol


Start: C[Si](O)(CF)OC=S
* C[Si](O)(CF)SC=O, barrier 15.9 ± 0.6 kcal/mol   ΔE 4.8 ± 0.6 kcal/mol
* C[SiH](O)CF.O=C=S, barrier 60.4 ± 0.6 kcal/mol   ΔE 21.0 ± 0.6 kcal/mol
* C[Si]([O-])(CF)[OH+]C=S, barrier 60.8 ± 0.6 kcal/mol   ΔE 56.1 ± 0.6 kcal/mol
* C.O=[Si](CF)OC=S, barrier 71.8 ± 0.6 kcal/mol   ΔE 50.5 ± 0.6 kcal/mol


Start: C=C(NC)N(C)/C=C/C
* C=C([N-]C)[NH+](C)/C=C/C, barrier 50.4 ± 0.6 kcal/mol   ΔE 40.7 ± 0.6 kcal/mol